Lowest calculated barriers found (electronic energies, gas phase; products apart; closed-shell steps only)

product, barrier, reaction energy (eV)

CP(C)C(=O)/C=C\C(O)C(C)(C)C
CP(C)C1=CCC(O)C(C)(C)CO1	2.97 ± 0.10	0.09 ± 0.04
CC(C)C.CP(C)C(=O)/C=C\C=O	3.97 ± 0.04	0.75 ± 0.04